Lowest calculated barriers found (gas phase, electronic energies; reactants and products apart; machine-learned potential, ±0.7 kcal/mol)

CBC.S=C=NCCl

| product | reaction energy (kcal/mol) | barrier (kcal/mol) |
|---|---|---|
| CB(C)Cl.CN=C=S | -42.1 | 39.3 |

CBC.FC(F)(F)OCN=C=S

| product | reaction energy (kcal/mol) | barrier (kcal/mol) |
|---|---|---|
| CB(C)S/C=N/COC(F)(F)F | -32.7 | 10.8 |
| CB(C)OCN=C=S.FC(F)F | -42.2 | 66.2 |

CBC.N#CCCN=C=S

| product | reaction energy (kcal/mol) | barrier (kcal/mol) |
|---|---|---|
| CBS/C(C)=N/CCC#N | -24.2 | 31.8 |
| CB(C)SC1=NCCC=N1 | -31.1 | 61.5 |

CBC.[SiH3]CN=C=S

| product | reaction energy (kcal/mol) | barrier (kcal/mol) |
|---|---|---|
| CB(C)S/C=N/C[SiH3] | -31.6 | 9.5 |
| CB(C)SC#N.C[SiH3] | -33.8 | 40.2 |
| C=[SiH2].C[BH-](C)N=C=[SH+] | 35.7 | 47.6 |